Calculated reactions (gas phase, no zero-point energy; ±0.7 kcal/mol)

product, barrier (kcal/mol)

NCNC(=O)NC(F)F
C=N.N=C(O)NC(F)F	40.9
NCN/C(O)=N\C(F)F	46.9  ([1,3] hydrogen shift)
NC[NH2+]/C([O-])=N/C(F)F	48.1  ([1,3] hydrogen shift)
NC/N=C(/O)NC(F)F	51.3  ([1,3] hydrogen shift)
F.NCNC(=O)/N=C/F	56.3  (loss of hydrogen fluoride)
NC(F)F.NCN=C=O	57.3